Calculated reactions and barriers (gas phase, no zero-point energy; machine-learned potential, ±0.02 eV)

reactant: CC/C(=C/N=[CH2:1])[S:2][NH2:3]
product: CCC(/C=N\[CH2:1][NH2:3])=[S:2]
bonds: broken S2-N3; formed C1-N3
reaction energy: -0.28 eV
barrier: 1.33 eV

reactant: CC/C(=C/N=[CH2:1])S[NH2:2]
product: CC[C-](/C=N\[CH3:1])[S+]=[NH:2]
bonds: broken N2-H3; formed C1-H3
reaction energy: 0.65 eV
barrier: 1.50 eV

reactant: C[CH2:2]/C(=C/N=[CH2:1])SN
product: C/[CH:2]=C(\C=N\[CH3:1])SN
bonds: broken C2-H3; formed C1-H3
reaction energy: -0.23 eV
barrier: 3.58 eV